Calculated reactions, lowest barriers found (electronic energies, gas phase; products apart; closed-shell steps only; from a machine-learned potential)

{
 "reactant": "O=P(O)(O)O",
 "reactions_kcal_mol": [
  {
   "product": "O=P([O-])(O)[OH2+]",
   "reaction_energy": 32.3,
   "barrier": 45.6,
   "error": 0.3,
   "type": "[1,3] hydrogen shift"
  }
 ]
}
{
 "reactant": "BOCC(C)(N)CC",
 "reactions_kcal_mol": [
  {
   "product": "BOCC(=C)CC.N",
   "reaction_energy": 18.2,
   "barrier": 72.3,
   "error": 0.6,
   "type": "loss of ammonia"
  },
  {
   "product": "BOC.CCC(C)=N",
   "reaction_energy": 18.7,
   "barrier": 83.3,
   "error": 2.1
  },
  {
   "product": "BOCC(=N)CC.C",
   "reaction_energy": 15.7,
   "barrier": 87.5,
   "error": 2.1,
   "type": "loss of methane"
  },
  {
   "product": "BOCC(C)=N.CC",
   "reaction_energy": 16.9,
   "barrier": 102.7,
   "error": 0.6,
   "type": "loss of ethane"
  },
  {
   "product": "BO/C=C(/C)N.CC",
   "reaction_energy": 17.2,
   "barrier": 118.1,
   "error": 0.7,
   "type": "loss of ethane"
  }
 ]
}